Easiest reactions found, calculated (electronic energies, gas phase; products in contact; closed-shell steps only)

reaction, barrier, reaction energy (kcal/mol)
[NH2+]=CCOc1ccccc1>>N/C=C\[O+]=C1\C=CC=CC1  40.5 ± 0.7  +19.5 ± 0.7
[NH2+]=CCOc1ccccc1>>N=CC[OH+]c1ccccc1  54.6 ± 0.7  +39.0 ± 0.7
[NH2+]=CCOc1ccccc1>>C=[NH+]COc1ccccc1  100.9 ± 0.7  +10.0 ± 0.7
[NH2+]=CCBr>>NC[CH+]Br  50.0 ± 0.3  +48.1 ± 0.3
[NH2+]=CCBr>>BrC1C[NH2+]1  61.6 ± 0.3  +21.6 ± 0.3
[NH2+]=CCBr>>CC(=[NH2+])Br  69.5 ± 0.3  -4.1 ± 0.3
[NH2+]=CCBr>>[NH3+]/C=C/Br  83.5 ± 0.3  +13.7 ± 0.3
CC(=[NH2+])C(=O)O>>CC(=N)C(O)=[OH+]  20.3 ± 0.4  +18.2 ± 0.4
CC(=[NH2+])C(=O)O>>CC(=[NH2+])O.[C-]#[O+]  53.8 ± 0.4  -1.0 ± 0.4
CC(=[NH2+])C(=O)O>>CC#[NH+].O.[C-]#[O+]  56.4 ± 0.4  +17.2 ± 0.4
CC(=[NH2+])C(=O)O>>CC=[NH2+].O=C=O  68.6 ± 0.4  -13.4 ± 0.4
[NH2+]=C(C[SiH3])CC(=O)O>>OC1(O)CC(C[SiH3])=[NH+]1  37.5 ± 0.6  +32.2 ± 0.6
[NH2+]=C(C[SiH3])CC(=O)O>>[NH2+]=C1C[SiH2]OC(O)C1  49.6 ± 0.6  -22.9 ± 0.6
[NH2+]=C(C[SiH3])CC(=O)O>>N=C(C[SiH3])CC(O)=[OH+]  52.0 ± 0.6  +41.2 ± 0.6
[NH2+]=C(C[SiH3])CC(=O)O>>CC(=[NH2+])C[SiH3].O=C=O  67.5 ± 0.6  -8.8 ± 0.6
[NH2+]=C(C[SiH3])CC(=O)O>>[NH3+]/C(=C\C(=O)O)C[SiH3]  80.1 ± 0.6  +12.9 ± 0.6
[NH2+]=C(C[SiH3])CC(=O)O>>O.[NH2+]=C1C[SiH2]C(=O)C1  82.3 ± 0.6  +16.7 ± 0.6
[NH2+]=C(C[SiH3])OC(F)(F)F>>C=C(N)[O+]([SiH3])C(F)(F)F  45.1 ± 0.7  +28.7 ± 0.6
[NH2+]=C(C[SiH3])OC(F)(F)F>>F.N=C(C[SiH3])[O+]=C(F)F  49.0 ± 0.6  +48.1 ± 0.6
[NH2+]=C(C[SiH3])OC(F)(F)F>>O=C(F)F.[NH2+]=C(F)C[SiH3]  58.4 ± 0.6  +1.8 ± 0.7
[NH2+]=C(C[SiH3])OC(F)(F)F>>OC(F)(F)F.[NH+]#CC[SiH3]  60.1 ± 0.6  +17.6 ± 0.7
C=CCC=[NH2+]>>CC1CC=[NH+]1  42.1 ± 0.4  +6.3 ± 0.3
C=CCC=[NH2+]>>C1=[NH+]CCC1  53.1 ± 0.4  -18.3 ± 0.3
C=CCC=[NH2+]>>C/C=C\C=[NH2+]  53.1 ± 0.6  -8.5 ± 0.3
C=CCC=[NH2+]>>C#[NH+].C=CC  54.2 ± 0.3  +49.6 ± 0.4
C=CCC=[NH2+]>>C1[NH2+][C@H]2C[C@@H]12  55.1 ± 0.3  +20.6 ± 0.3
C=CCC=[NH2+]>>C#C.C=C[NH3+]  67.8 ± 0.3  +43.8 ± 0.3
C=CCC=[NH2+]>>C=CC(C)=[NH2+]  69.1 ± 0.4  -12.1 ± 0.3
C=CCC=[NH2+]>>C=C1CC1[NH3+]  87.6 ± 0.3  +26.4 ± 0.3
CC(=[NH2+])C1CCC1>>C[C@]1([NH3+])[C@H]2CC[C@H]21  74.2 ± 0.5  +22.3 ± 0.5
[NH2+]=CCO>>NCC=[OH+]  38.5 ± 0.3  +29.9 ± 0.3
[NH2+]=CCO>>[NH3+]C1CO1  57.2 ± 0.3  +25.8 ± 0.3
[NH2+]=CCO>>N=CC[OH2+]  58.5 ± 0.3  +47.7 ± 0.3
[NH2+]=CCO>>N[C]C[OH2+]  62.6 ± 0.3  +59.8 ± 0.3
[NH2+]=CCO>>OC1C[NH2+]1  66.1 ± 0.3  +16.2 ± 0.3
[NH2+]=CCO>>N=CC=[OH+].[H][H]  79.6 ± 0.3  +66.4 ± 0.3
[NH2+]=CCO>>[NH3+]/C=C/O  80.0 ± 0.3  +10.2 ± 0.3
[NH2+]=CCO>>C=O.C=[NH2+]  80.0 ± 0.3  +15.4 ± 0.3
[NH2+]=CCO>>C=[NH+]CO  102.8 ± 0.3  +10.4 ± 0.3
[NH2+]=CCO>>[H][H].[NH2+]=CC=O  105.0 ± 0.3  +43.0 ± 0.3
[NH2+]=CCO>>COC=[NH2+]  144.2 ± 0.7  -1.3 ± 0.3